Lowest calculated barriers found (electronic energies, gas phase; products apart, ions in contact; closed-shell steps only)

C=CSNC(O)(C=N)CC
- C=CSN.CCC(=O)C=N: barrier 47.7 ± 0.7 kcal/mol; reaction energy 11.2 ± 0.7 kcal/mol
- C=CS/N=C(/C=N)CC.O: barrier 62.6 ± 0.7 kcal/mol; reaction energy 6.2 ± 0.7 kcal/mol  (loss of water)
- CCC(O)(C=N)NCC=S: barrier 63.5 ± 2.1 kcal/mol; reaction energy -2.9 ± 0.7 kcal/mol  ([1,3] shift of a group)
- C=CS/N=C(\C=N)CC.O: barrier 63.9 ± 0.7 kcal/mol; reaction energy 10.2 ± 0.7 kcal/mol  (loss of water)
- CC[C@]1(C=N)NS[C@@H](C)O1: barrier 64.2 ± 0.7 kcal/mol; reaction energy -9.3 ± 0.7 kcal/mol
- CCC(=N)C=N.OCC=S: barrier 69.4 ± 0.7 kcal/mol; reaction energy 11.3 ± 0.7 kcal/mol
- C=CSN[C@]1(CC)O[C@@H]1N: barrier 71.1 ± 0.7 kcal/mol; reaction energy 12.2 ± 0.7 kcal/mol

---

COCOC1=[NH+]C(=O)C(Cc2ccccc2)=C1
- C=O.COC1=[NH+]C(=O)C(Cc2ccccc2)=C1: barrier 67.6 ± 1.2 kcal/mol; reaction energy 8.9 ± 1.2 kcal/mol  (loss of formaldehyde)

---

C#CC(=S)/C=C(C)/N=C/S
- C#CC(=S)/C=C(\C)NC=S: barrier 29.1 ± 0.7 kcal/mol; reaction energy -10.0 ± 0.7 kcal/mol  ([1,3] hydrogen shift)